Lowest calculated barriers found (gas phase, no zero-point energy; products apart; closed-shell steps only; machine-learned potential)

O[C@H]1COC[C@@H]1F
- F.OC1C=COC1: activation energy 2.84 ± 0.02 eV, reaction energy 0.37 ± 0.02 eV  (loss of hydrogen fluoride)
- O[C@H]1CO[C@H](F)C1: activation energy 3.16 ± 0.02 eV, reaction energy -0.40 ± 0.02 eV
- FC1C=COC1.O: activation energy 3.31 ± 0.02 eV, reaction energy 0.34 ± 0.02 eV  (loss of water)
- FC1=CCOC1.O: activation energy 3.43 ± 0.02 eV, reaction energy 0.69 ± 0.02 eV  (loss of water)
- O=CCOCCF: activation energy 3.87 ± 0.09 eV, reaction energy 0.54 ± 0.02 eV
- O[C@@H]1C[C@@H](F)CO1: activation energy 3.94 ± 0.02 eV, reaction energy -0.42 ± 0.02 eV
- COCC(F)C=O: activation energy 4.47 ± 0.02 eV, reaction energy 0.55 ± 0.02 eV